Calculated barriers (gas phase, electronic energies; closed-shell steps only; machine-learned potential)

reactant: CCCOC1N=C=C(C)N1
product: CCC=O.Cc1cnc[nH]1
barrier: 1.75 ± 0.03 eV

reactant: CCCOC1N=C=C(C)N1
product: CCC[OH+]C1N=C=C(C)[N-]1
barrier: 2.07 ± 0.03 eV

reactant: CCCOC1N=C=C(C)N1
product: C=CC.CC1=C=NC(O)N1
barrier: 2.85 ± 0.03 eV

reactant: CC/C(C=S)=N/C(=O)OCCl
product: CCC1N=C(OCCl)OC1=S
barrier: 1.86 ± 0.03 eV

reactant: C=COC(=C)NN
product: C=C=NN.CC=O
barrier: 2.19 ± 0.02 eV

reactant: C=COC(=C)NN
product: C=CO/C(C)=N\N
barrier: 2.34 ± 0.02 eV

reactant: C=COC(=C)NN
product: C=C1OC(C)N1N
barrier: 2.38 ± 0.09 eV

reactant: C=COC(=C)NN
product: C=C=NN.C=CO
barrier: 2.86 ± 0.02 eV

reactant: C=COC(=C)NN
product: C=C1NNC(C)O1
barrier: 3.52 ± 0.02 eV

reactant: CC1(F)CCCC=N1
product: CC1=NC=CCC1.F
barrier: 2.22 ± 0.02 eV

reactant: CC1(F)CCCC=N1
product: C=C1CCCC=N1.F
barrier: 2.49 ± 0.02 eV

reactant: CC1(F)CCCC=N1
product: CC1=CCCC=N1.F
barrier: 2.65 ± 0.02 eV

reactant: CC1(F)CCCC=N1
product: CC1(F)CCC=CN1
barrier: 3.24 ± 0.02 eV

reactant: CC1(F)CCCC=N1
product: C.FC1=NC=CCC1
barrier: 3.27 ± 0.02 eV

reactant: CC1(F)CCCC=N1
product: [C-]#[N+]C(C)(F)CCC
barrier: 3.88 ± 0.02 eV

reactant: CC1(F)CCCC=N1
product: CC/C=C\N=C(\C)F
barrier: 4.67 ± 0.03 eV

reactant: CC1(F)CCCC=N1
product: CC/C=C\N=C(/C)F
barrier: 4.68 ± 0.02 eV

reactant: CC(C)C1COC1=O
product: C=CC(C)C.O=C=O
barrier: 1.88 ± 0.02 eV

reactant: CC(C)C1COC1=O
product: C=O.CC(C)C=C=O
barrier: 2.58 ± 0.01 eV

reactant: CC(C)C1COC1=O
product: C=CC.OC1=CCO1
barrier: 3.40 ± 0.02 eV

reactant: CC(C)C1COC1=O
product: CC(C)C(=C=O)CO
barrier: 3.57 ± 0.01 eV

reactant: CC(C)C1COC1=O
product: CC(C)C1CO1.[C-]#[O+]
barrier: 3.88 ± 0.01 eV

reactant: CC(C)C1COC1=O
product: CC(C)C1=C(O)OC1
barrier: 4.05 ± 0.01 eV

reactant: O=C1OCC1[N+](=O)[O-]
product: C=C[N+](=O)[O-].O=C=O
barrier: 1.63 ± 0.03 eV

reactant: O=C1OCC1[N+](=O)[O-]
product: O=C1OCC=[N+]([O-])O1
barrier: 1.95 ± 0.02 eV

reactant: O=C1OCC1[N+](=O)[O-]
product: C=O.O=C=C[N+](=O)[O-]
barrier: 2.40 ± 0.02 eV

reactant: O=C1OCC1[N+](=O)[O-]
product: O=C1OC/C1=[N+](\[O-])O
barrier: 2.57 ± 0.02 eV

reactant: O=C1OCC1[N+](=O)[O-]
product: O=C1C=CO1.O=NO
barrier: 2.75 ± 0.03 eV

reactant: O=C1OCC1[N+](=O)[O-]
product: O=NOC1COC1=O
barrier: 2.94 ± 0.03 eV

reactant: O=C1OCC1[N+](=O)[O-]
product: C=O.O=C1C=[N+]([O-])O1
barrier: 2.98 ± 0.03 eV

reactant: O=C1OCC1Cc1ccccc1
product: C=CCc1ccccc1.O=C=O
barrier: 1.97 ± 0.02 eV

reactant: O=C1OCC1Cc1ccccc1
product: C=O.O=C=CCc1ccccc1
barrier: 2.59 ± 0.02 eV

reactant: O=C1OCC1Cc1ccccc1
product: C=C1C=CC=CC1OC1=CCO1
barrier: 3.53 ± 0.02 eV

reactant: O=C1OCC1Cc1ccccc1
product: O=C=C(CO)Cc1ccccc1
barrier: 3.61 ± 0.02 eV

reactant: O=C1OCC1Cc1ccccc1
product: OC1=C(Cc2ccccc2)CO1
barrier: 4.09 ± 0.02 eV

reactant: O=C1OCC1Cc1ccccc1
product: COC(=O)/C=C/c1ccccc1
barrier: 4.27 ± 0.02 eV

reactant: CS(=O)C1COC1=O
product: C=CS(C)=O.O=C=O
barrier: 1.83 ± 0.03 eV

reactant: CS(=O)C1COC1=O
product: C[S+](O)C1=C([O-])OC1
barrier: 1.98 ± 0.02 eV

reactant: CS(=O)C1COC1=O
product: C[S+]1[CH-]COC(=O)O1
barrier: 2.04 ± 0.02 eV

reactant: CS(=O)C1COC1=O
product: [CH2-][S+](O)C1COC1=O
barrier: 2.27 ± 0.02 eV

reactant: CS(=O)C1COC1=O
product: C=O.CS(=O)C=C=O
barrier: 2.61 ± 0.02 eV

reactant: CS(=O)C1COC1=O
product: CS(=O)C1=C(O)OC1
barrier: 3.88 ± 0.03 eV

reactant: C=C(C)C1COC1=O
product: C=CC(=C)C.O=C=O
barrier: 1.78 ± 0.01 eV

reactant: C=C(C)C1COC1=O
product: C=C(C)C=C=O.C=O
barrier: 2.39 ± 0.01 eV

reactant: C=C(C)C1COC1=O
product: C=C(C)C(=C=O)CO
barrier: 3.42 ± 0.01 eV

reactant: C=C(C)C1COC1=O
product: C=C(C)C1=C(O)OC1
barrier: 3.98 ± 0.01 eV

reactant: CN(C)C1COC1=O
product: C=CN(C)C.O=C=O
barrier: 1.88 ± 0.02 eV

reactant: CN(C)C1COC1=O
product: C=O.CN(C)C=C=O
barrier: 2.43 ± 0.02 eV

reactant: CN(C)C1COC1=O
product: CN(C)C(=C=O)CO
barrier: 3.51 ± 0.02 eV

reactant: CN(C)C1COC1=O
product: CN(C)C1=C(O)OC1
barrier: 4.09 ± 0.02 eV

reactant: O=C1OCC1F
product: C=CF.O=C=O
barrier: 1.93 ± 0.02 eV

reactant: O=C1OCC1F
product: C=O.O=C=CF
barrier: 2.54 ± 0.02 eV

reactant: O=C1OCC1F
product: O=C(F)C1CO1
barrier: 3.26 ± 0.02 eV

reactant: O=C1OCC1F
product: O=C1OC1CF
barrier: 3.37 ± 0.02 eV

reactant: O=C1OCC1F
product: F.O=C1C=CO1
barrier: 3.52 ± 0.02 eV

reactant: O=C1OCC1F
product: O=C=C(F)CO
barrier: 3.53 ± 0.02 eV

reactant: O=C1OCC1F
product: OC1=C(F)CO1
barrier: 4.32 ± 0.02 eV

reactant: C[Si](C)(C)C1COC1=O
product: C=C[Si](C)(C)C.O=C=O
barrier: 1.81 ± 0.03 eV

reactant: C[Si](C)(C)C1COC1=O
product: C[Si](C)(C)OC1=CCO1
barrier: 2.19 ± 0.03 eV

reactant: C[Si](C)(C)C1COC1=O
product: C=O.C[Si](C)(C)C=C=O
barrier: 2.44 ± 0.03 eV

reactant: C[Si](C)(C)C1COC1=O
product: C[Si](C)(C)C(=C=O)CO
barrier: 3.47 ± 0.03 eV

reactant: C[Si](C)(C)C1COC1=O
product: C[Si](C)(C)C1=C(O)OC1
barrier: 3.74 ± 0.03 eV

reactant: C[Si](C)(C)C1COC1=O
product: C[Si](C)(C)C1CO1.[C-]#[O+]
barrier: 3.97 ± 0.03 eV